Computed reactions and their energies (electronic energies, gas phase; from a machine-learned potential, ±0.6 kcal/mol)

NC(=O)[C@@:1]12C=C[C@@H:2]1C2 → NC(=O)[C:1]1=CC=[CH:2]C1 (ring opening): broken C1–C2; reaction energy -46.0 kcal/mol

NC(=O)[C@@:1]12C=[CH:2][C@@H:3]1[CH2:4]2 → NC(=O)[C:1]1=C[CH2:2][C:3]1=[CH2:4] (rearrangement): broken C1–C4, C3–H5; formed C2–H5; reaction energy -16.4 kcal/mol